Substituent effects on [R]CS(=O)(=O)Cl with cyclopentadiene (addition), computed (gas phase, no zero-point energy; relative to separate molecules; lowest routes found; machine-learned potential, ±0.04 eV)

R = acetamido: C1=CCC=C1.CC(=O)NCS(=O)(=O)Cl → CC(=O)N[C@@H]([C@H]1C=CCC1)S(=O)(=O)Cl

R,barrier relative to R = H / eV,reaction energy / eV
cyano,-0.52,-0.93
trifluoromethyl,-0.33,-0.84
chloromethyl,-0.12,-0.79
acetamido,-0.08,-0.97
H,0.00,-0.85
aminomethyl,0.09,-0.85
(R = H: 2.13 eV)